Isomers, calculated energies in kcal/mol (gas phase, electronic energies; best shapes found; machine-learned potential)

C=C1C=C(C)C2=C(CC2)O1  0.0
CC#C/C(C)=C1/CCC1=O  8.9 ± 0.4
CC1=C=C(C)C2=C(CC2)O1  37.8 ± 0.4

CS[C@](C)(CS)C(=O)[C@@H](C)Cl  0.0
CS[C@](C)(S)CC(=O)[C@@H](C)Cl  2.1 ± 0.8
CSC[C@](C)(S)C(=O)[C@@H](C)Cl  3.0 ± 0.8
CS[C@]1(C)CS[C@@]1(O)[C@@H](C)Cl  7.2 ± 0.8
CSC(C)(CS)/C(O)=C(/C)Cl  16.8 ± 0.8

O=C1C=CCCC1O  0.0
O=C1C[C@H]2CC[C@@H]1O2  4.0 ± 0.3
OC1=CC=CCC1O  12.0 ± 0.3
OC1=C(O)CCC=C1  12.2 ± 0.3
CC/C=C\C(=O)C=O  20.4 ± 0.3
O=C=CCCCC=O  21.8 ± 0.3
C=C/C=C\C(O)=C\O  30.9 ± 0.3
O=C=CCC/C=C/O  31.3 ± 0.3
OC1=C=CCCC1O  53.8 ± 0.3

O/C=[NH+]\N=N\CB(O)O  0.0
C=[N+]1N=NC[OH+][B-]1(O)O  8.4 ± 0.7
[N-]=[N+]=NC[OH+]CB(O)O  29.0 ± 0.7
OCN=[N+]=NCB(O)O  30.2 ± 0.7
[N-]=[N+]=NCB(O)[OH+]CO  31.8 ± 0.7

FC(F)=CC[NH2+][B-](F)(F)F  0.0
FC(F)C1C[NH+]1[B-](F)(F)F  6.7 ± 0.7
FC1C[NH+]([B-](F)(F)F)C1F  8.2 ± 0.7
FCC(NB(F)F)C(F)F  13.3 ± 0.7
FB(F)NCC(F)C(F)F  13.9 ± 0.7

C=CC1=CC(=C)O[SiH2]1  0.0
C=C=C1CC(=C)O[SiH2]1  19.8 ± 0.6
C=C=C1[SiH2]O[C@H]2C[C@@H]12  31.2 ± 0.6
C=C=C(CC=C)[SiH]=O  35.3 ± 0.6
C#CCC(=C=C)[SiH2]O  40.3 ± 0.6